Calculated reactions, lowest barriers found (electronic energies, gas phase)

{"reactant": "C=C1N=C2[C@@H]1C[C@H]2Cl", "reactions_kcal_mol": [{"product": "C=C=NC1=CCC1Cl", "reaction_energy": -22.9, "barrier": 26.7, "error": 0.6, "type": "ring opening"}]}

* * *

{"reactant": "CC1=CC(N=S)C(=S)O1", "reactions_kcal_mol": [{"product": "CC1=CC2=NSSC2O1", "reaction_energy": -31.7, "barrier": 28.2, "error": 2.1}, {"product": "CC1=C/C(=N/S)C(=S)O1", "reaction_energy": -28.0, "barrier": 31.9, "error": 2.1, "type": "[1,3] hydrogen shift"}, {"product": "C=C1OC(=S)[C@@H]2[C@H]1N2S", "reaction_energy": 3.6, "barrier": 33.8, "error": 2.1}, {"product": "CC1=C/C(=[NH+]/[S-])C(=S)O1", "reaction_energy": -23.0, "barrier": 41.5, "error": 2.1, "type": "[1,2] hydrogen shift"}]}